Computed activation energies (electronic energies, gas phase)

C[Si](C)(C)O/[CH:1]=C\[N+](=O)[O-:2] → C[Si](C)(C)O[CH:1]1C=[N+]([O-])[O:2]1 (ring closure (ring of 4)): formed C1-O2; activation energy 174 ± 3 kJ/mol

C[Si:3](C)(C)[O:2]/C=[CH:1]/C1CC1 → C[Si:3](C)(C)[CH:1](C=[O:2])C1CC1 ([1,3] shift of a group): broken O2-Si3; formed C1-Si3; activation energy 202 ± 3 kJ/mol

C[Si](C)(C)O/C=C/[CH:1]1[CH2:2][CH2:3]1 → C[Si](C)(C)O/C=C/[CH2:1][CH:3]=[CH2:2] (rearrangement): broken C1-C2, C3-H4; formed C1-H4; activation energy 262 ± 9 kJ/mol

C[Si](C)(C)O/[CH:1]=C/[CH:2]1[CH2:3][CH2:4]1 → C[Si](C)(C)O[CH2:1]/C=[CH:2]\[CH:4]=[CH2:3] (rearrangement): broken C2-C3, C4-H5; formed C1-H5; activation energy 264 ± 9 kJ/mol

C[Si](C)(C)O/C=C/[CH:1]1[CH2:2][CH2:3]1 → C[Si](C)(C)O/C=C/[C:1]([CH3:2])=[CH2:3] (rearrangement): broken C1-H4, C2-C3; formed C2-H4; activation energy 295 ± 9 kJ/mol

C[Si](C)(C)O/[CH:2]=[CH:1]/C1[CH2:3][CH2:4]1 → C[Si](C)(C)O[C@H:2]1[C@@H:1]2[C@H]([CH2:3]1)[CH2:4]2 (rearrangement): broken C3-C4; formed C1-C4, C2-C3; activation energy 382 ± 9 kJ/mol

C[Si](C)(C)O/[CH:1]=C/[CH:2]1C[CH2:3]1 → C[Si](C)(C)O[C:1]/C=[CH:2]/C[CH3:3] (rearrangement): broken C1-H4, C2-C3; formed C3-H4; activation energy 391 ± 3 kJ/mol